Computed reactant, transition state and product (gas phase, no zero-point energy; ±0.5 kcal/mol)

C[C@@H](F)[C@@H]1C=CO1 → CC(F)/C=C\C=O (ring opening)

Reactant (Å):
C 1.875 -0.360 0.591
C 0.430 -0.735 0.393
F -0.032 -1.393 1.533
C -0.464 0.461 0.189
C -1.874 0.223 -0.283
C -1.505 0.781 -1.438
O -0.179 1.059 -1.129
H 2.482 -1.251 0.723
H 2.231 0.184 -0.283
H 1.982 0.274 1.470
H 0.302 -1.416 -0.449
H -0.334 1.205 0.974
H -2.761 -0.210 0.137
H -1.910 1.033 -2.405

Transition state (Å), 28.7 kcal/mol above it:
C 1.611 0.299 1.006
C 0.847 -0.185 -0.197
F 1.503 -1.323 -0.701
C -0.537 -0.690 0.103
C -1.636 -0.585 -0.811
C -1.835 0.763 -0.715
O -1.142 1.208 0.296
H 1.157 1.209 1.390
H 1.606 -0.461 1.787
H 2.642 0.500 0.725
H 0.824 0.547 -1.001
H -0.521 -1.461 0.876
H -2.211 -1.378 -1.257
H -2.387 1.458 -1.340

Product (Å), at -23.8 kcal/mol:
C 1.344 0.151 1.189
C 1.005 -0.308 -0.213
F 1.946 -1.263 -0.605
C -0.333 -0.968 -0.290
C -1.513 -0.371 -0.505
C -1.680 1.072 -0.739
O -0.812 1.903 -0.558
H 0.640 0.920 1.498
H 1.291 -0.687 1.883
H 2.350 0.561 1.204
H 1.076 0.521 -0.913
H -0.308 -2.042 -0.142
H -2.414 -0.970 -0.543
H -2.672 1.381 -1.105

Bond lengths, start to saddle to product (Å; atoms in order): C4-O7 1.47, 2.00, 2.92